Easiest reactions found, calculated (gas phase, no zero-point energy; products apart)

{
  "reactant": "O=C=C[C@H](C=O)[C@@H]1CS1",
  "reactions_kcal_mol": [
    {
      "product": "O=C1C=C(C2CS2)CO1",
      "barrier": 31.2,
      "reaction_energy": -27.5,
      "error": 0.6
    },
    {
      "product": "O=C1CC(C2CS2)=CO1",
      "barrier": 39.3,
      "reaction_energy": -23.2,
      "error": 0.7
    },
    {
      "product": "O=C=C/C(=C/O)C1CS1",
      "barrier": 68.4,
      "reaction_energy": 5.9,
      "error": 0.6,
      "type": "[1,3] hydrogen shift"
    },
    {
      "product": "C1=CS1.O=C=C/C=C/O",
      "barrier": 75.2,
      "reaction_energy": 65.1,
      "error": 0.6
    }
  ]
}
{
  "reactant": "OC1(C[SiH3])CC1",
  "reactions_kcal_mol": [
    {
      "product": "C=C1CC1.O[SiH3]",
      "barrier": 45.6,
      "reaction_energy": 3.9,
      "error": 0.4
    },
    {
      "product": "C=C(O)CC[SiH3]",
      "barrier": 54.7,
      "reaction_energy": -11.2,
      "error": 0.4
    },
    {
      "product": "C=CC(O)C[SiH3]",
      "barrier": 67.4,
      "reaction_energy": -6.0,
      "error": 0.5
    },
    {
      "product": "O.[SiH3]C=C1CC1",
      "barrier": 71.4,
      "reaction_energy": 22.1,
      "error": 0.4,
      "type": "loss of water"
    },
    {
      "product": "O.[SiH3]CC1=CC1",
      "barrier": 82.7,
      "reaction_energy": 35.8,
      "error": 0.4,
      "type": "loss of water"
    },
    {
      "product": "O[C@]12C[SiH2][C@H]1C2.[H][H]",
      "barrier": 85.3,
      "reaction_energy": 28.0,
      "error": 0.4,
      "type": "loss of hydrogen"
    },
    {
      "product": "C[SiH3].O=C1CC1",
      "barrier": 93.6,
      "reaction_energy": 24.3,
      "error": 0.4
    }
  ]
}
{
  "reactant": "ClC1CNCOC1",
  "reactions_kcal_mol": [
    {
      "product": "ClCC1COCN1",
      "barrier": 53.5,
      "reaction_energy": 4.6,
      "error": 0.5
    },
    {
      "product": "C1=COCNC1.Cl",
      "barrier": 60.3,
      "reaction_energy": 16.7,
      "error": 0.5,
      "type": "loss of hydrogen chloride"
    },
    {
      "product": "C1=CNCOC1.Cl",
      "barrier": 63.9,
      "reaction_energy": 17.6,
      "error": 0.6,
      "type": "loss of hydrogen chloride"
    },
    {
      "product": "C=NCC(Cl)CO",
      "barrier": 64.6,
      "reaction_energy": 10.9,
      "error": 0.5
    },
    {
      "product": "C=C(Cl)CNCO",
      "barrier": 90.2,
      "reaction_energy": 13.7,
      "error": 0.5
    },
    {
      "product": "CC(Cl)CNC=O",
      "barrier": 90.6,
      "reaction_energy": -17.9,
      "error": 2.1
    },
    {
      "product": "ClC1C=NCOC1.[H][H]",
      "barrier": 112.9,
      "reaction_energy": 33.0,
      "error": 0.5,
      "type": "loss of hydrogen"
    },
    {
      "product": "C=NCOCCCl",
      "barrier": 115.9,
      "reaction_energy": 21.8,
      "error": 0.5
    }
  ]
}
{
  "reactant": "C/N=C(\\N(C)C)C(C)(C)S",
  "reactions_kcal_mol": [
    {
      "product": "CNC(=[N+](C)C)C(C)(C)[S-]",
      "barrier": 10.0,
      "reaction_energy": 7.4,
      "error": 0.7,
      "type": "[1,4] hydrogen shift"
    },
    {
      "product": "C=NC(=C(C)C)N(C)C.S",
      "barrier": 65.8,
      "reaction_energy": 20.8,
      "error": 0.7,
      "type": "loss of hydrogen sulfide"
    }
  ]
}
{
  "reactant": "O=C1[C@H](Br)[C@@H]1OC(=S)Cl",
  "reactions_kcal_mol": [
    {
      "product": "O=C(Br)/C=C\\OC(=S)Cl",
      "barrier": 22.1,
      "reaction_energy": -36.4,
      "error": 0.6
    },
    {
      "product": "O=C(/C=C\\Br)OC(=S)Cl",
      "barrier": 24.7,
      "reaction_energy": -36.1,
      "error": 0.6
    },
    {
      "product": "O=C(Cl)SOC1=CC1Br",
      "barrier": 54.3,
      "reaction_energy": 10.3,
      "error": 2.1,
      "type": "[3,3] sigmatropic shift"
    }
  ]
}
{
  "reactant": "C=CC(=O)C#CC(C)(C)Cl",
  "reactions_kcal_mol": [
    {
      "product": "C=CC(=O)C#CC(=C)C.Cl",
      "barrier": 53.5,
      "reaction_energy": 15.9,
      "error": 0.7,
      "type": "loss of hydrogen chloride"
    },
    {
      "product": "C#C.CC(C)(Cl)C=C=C=O",
      "barrier": 68.4,
      "reaction_energy": 43.7,
      "error": 0.7,
      "type": "loss of acetylene"
    },
    {
      "product": "C=C=C(O)C#CC(C)(C)Cl",
      "barrier": 72.0,
      "reaction_energy": 26.5,
      "error": 0.7,
      "type": "[1,3] hydrogen shift"
    },
    {
      "product": "C=CC(O)=C=C1CC1(C)Cl",
      "barrier": 75.5,
      "reaction_energy": 26.7,
      "error": 0.7
    },
    {
      "product": "C#CC(C)(C)Cl.C=C=C=O",
      "barrier": 93.0,
      "reaction_energy": 46.9,
      "error": 0.7
    },
    {
      "product": "C=C1OC1=C=CC(C)(C)Cl",
      "barrier": 95.1,
      "reaction_energy": 40.2,
      "error": 0.7
    }
  ]
}